Easiest reactions found, calculated (electronic energies, gas phase; machine-learned potential)

From CC([O-])C(C)(C)C

| product | reaction energy (kJ/mol) | barrier (kJ/mol) |
|---|---|---|
| [CH2-]C(O)C(C)(C)C | +103 ± 1 | 160 ± 1 |
| C[C-](O)C(C)(C)C | +148 ± 8 | 240 ± 2 |